Easiest reactions found, calculated (electronic energies, gas phase; products apart)

CC(C)N=S
* CC(C)=[NH+][S-], barrier 40.7 ± 2.0 kcal/mol; ΔE = -16.7 ± 2.0 kcal/mol
* CC(C)=NS, barrier 56.0 ± 2.0 kcal/mol; ΔE = -20.1 ± 2.0 kcal/mol
* C/C=[N+](\C)[S-], barrier 56.4 ± 2.0 kcal/mol; ΔE = -4.2 ± 2.0 kcal/mol

CSCC(C)=N
* C=C(C)N.C=S, barrier 40.6 ± 0.4 kcal/mol; ΔE = 29.9 ± 0.4 kcal/mol
* CS/C=C(\C)N, barrier 63.0 ± 0.4 kcal/mol; ΔE = 2.8 ± 0.4 kcal/mol
* C.CSCC#N, barrier 93.3 ± 2.0 kcal/mol; ΔE = 7.0 ± 0.4 kcal/mol
* CC#N.CSC, barrier 99.2 ± 0.5 kcal/mol; ΔE = 6.5 ± 0.4 kcal/mol

OCCC(=S)CBr
* C=C(S)CBr.C=O, barrier 40.1 ± 0.5 kcal/mol; ΔE = 22.2 ± 0.5 kcal/mol
* SC1(CBr)CCO1, barrier 46.5 ± 0.5 kcal/mol; ΔE = 10.2 ± 0.5 kcal/mol
* OC/C=C(\S)CBr, barrier 50.4 ± 0.5 kcal/mol; ΔE = 3.5 ± 0.5 kcal/mol
* Br.S=C1CCOC1, barrier 53.4 ± 0.5 kcal/mol; ΔE = 11.1 ± 0.5 kcal/mol
* OCC/C(S)=C\Br, barrier 56.7 ± 0.5 kcal/mol; ΔE = 3.4 ± 0.5 kcal/mol
* C=CC(=S)CBr.O, barrier 60.5 ± 0.5 kcal/mol; ΔE = 10.4 ± 0.5 kcal/mol
* OC/C=C(/S)CBr, barrier 60.6 ± 0.5 kcal/mol; ΔE = 4.0 ± 0.5 kcal/mol
* BrCC1CCOS1, barrier 77.8 ± 0.6 kcal/mol; ΔE = 2.5 ± 0.5 kcal/mol
* C=O.CC(=S)CBr, barrier 91.3 ± 0.5 kcal/mol; ΔE = 18.9 ± 0.5 kcal/mol

C[C@H](C=O)[C@@H](F)S
* CC(C=O)C=S.F, barrier 47.6 ± 0.5 kcal/mol; ΔE = 11.9 ± 0.5 kcal/mol
* CCC=O.FC=S, barrier 81.7 ± 0.5 kcal/mol; ΔE = 18.6 ± 0.5 kcal/mol